Computed reactions, easiest found (gas phase, no zero-point energy; products apart; closed-shell steps only; ±0.03 eV)

reaction, barrier, reaction energy (eV)
P/C(S)=C1\C=C(Cl)NCC1>>Cl.P/C(S)=C1\C=C=NCC1  2.72  +2.37
P/C(S)=C1\C=C(Cl)NCC1>>PC(S)C1=CC(Cl)=NCC1  3.21  +0.05
C=C(SC)C(N)(/C=N/C)CN>>C=C(SC)/C(N)=C/NC.C=N  1.92  +0.93
C=C(SC)C(N)(/C=N/C)CN>>C/N=C/C(=N)CN.C=CSC  4.35  +0.67